Computed reactions, easiest found (gas phase, electronic energies; products apart; closed-shell steps only)

# CC(O)COC(C)C

| product | reaction energy (eV) | barrier (eV) |
|---|---|---|
| C/C=C/OC(C)C.O | 0.56 ± 0.01 | 3.31 ± 0.01 |
| CC=O.COC(C)C | 0.80 ± 0.01 | 3.79 ± 0.02 |

# CC1(OC(=O)O)CO1

| product | reaction energy (eV) | barrier (eV) |
|---|---|---|
| CC1(O)CO1.O=C=O | -0.20 ± 0.01 | 1.82 ± 0.01 |
| CC(=O)COC(=O)O | -0.91 ± 0.01 | 2.03 ± 0.01 |
| C=C1CO1.O=C(O)O | 1.19 ± 0.01 | 2.11 ± 0.01 |
| C=C(CO)OC(=O)O | -0.22 ± 0.01 | 2.85 ± 0.01 |
| CC(C=O)OC(=O)O | -0.74 ± 0.01 | 2.87 ± 0.09 |

# C[C@]1(N)NC[C@H]2OCN[C@H]21

| product | reaction energy (eV) | barrier (eV) |
|---|---|---|
| CC(=N)[C@@H]1NCO[C@@H]1CN | 0.45 ± 0.03 | 2.27 ± 0.03 |
| CC1=NC[C@H]2OCN[C@@H]12.N | 0.33 ± 0.03 | 2.75 ± 0.03 |
| C=N[C@@H]1[C@H](O)CN[C@]1(C)N | 0.40 ± 0.03 | 3.03 ± 0.03 |
| C=C1NC[C@H]2OCN[C@@H]12.N | 0.76 ± 0.03 | 3.09 ± 0.03 |
| C[C@]1(N)NC=C[C@H]1NCO | 0.36 ± 0.03 | 3.45 ± 0.03 |

# CC=C=C(C)SN

| product | reaction energy (eV) | barrier (eV) |
|---|---|---|
| C/C=C\[C-](C)[S+]=N | 0.19 ± 0.02 | 1.60 ± 0.02 |
| CC#CC(C)SN | 0.05 ± 0.02 | 1.80 ± 0.03 |
| CC#CCC.N=S | 1.76 ± 0.09 | 1.95 ± 0.02 |
| CC#CC(C)=S.N | 0.28 ± 0.02 | 2.43 ± 0.02 |
| C/C=C(/N)C(C)=S | -0.94 ± 0.02 | 2.78 ± 0.09 |

# C[C@H]1O/C1=N/P[C@@H](O)F

| product | reaction energy (eV) | barrier (eV) |
|---|---|---|
| CCC(=O)/N=P\C(O)F | -1.27 ± 0.03 | 1.17 ± 0.03 |
| CC1O/C1=N/PC=O.F | 0.44 ± 0.03 | 2.03 ± 0.03 |
| CC1O/C1=N/P=C/O.F | 0.67 ± 0.03 | 2.35 ± 0.03 |

# SCC1=C(Br)NO1

| product | reaction energy (eV) | barrier (eV) |
|---|---|---|
| N=C(Br)C(=O)CS | -2.87 ± 0.02 | 0.78 ± 0.09 |
| C=C1ON=C1Br.S | 0.35 ± 0.02 | 2.40 ± 0.02 |

# C#CC1(F)CC=CS1

| product | reaction energy (eV) | barrier (eV) |
|---|---|---|
| FC1=C=CSC=CC1 | 0.40 ± 0.02 | 2.33 ± 0.02 |
| C#C[C@]1(F)C[C@@H]1C=S | 1.07 ± 0.02 | 2.43 ± 0.09 |
| C#CC1(F)C=C[CH-][SH+]1 | 2.42 ± 0.02 | 2.76 ± 0.02 |
| C#C/C(F)=C/CC=S | 0.73 ± 0.02 | 3.33 ± 0.03 |
| C#CC(F)/C=C\C=S | 0.82 ± 0.02 | 3.44 ± 0.03 |

# CP1COC1(C)O

| product | reaction energy (eV) | barrier (eV) |
|---|---|---|
| CC(=O)P(C)CO | -0.51 ± 0.02 | 1.73 ± 0.02 |
| C=PC.CC(=O)O | -0.31 ± 0.02 | 2.07 ± 0.02 |
| C/P=C(/C)O.C=O | 0.76 ± 0.02 | 2.10 ± 0.02 |
| C=C1OCP1C.O | 0.81 ± 0.02 | 2.85 ± 0.02 |